Computed barriers and reaction energies (gas phase, no zero-point energy; relative to separate molecules; from a machine-learned potential, ±0.8 kcal/mol)

C=C=[C:1]=[CH:2]OC.N#COC(=[NH:3])[SH:4]>>C=C=[CH:1][CH:2](OC)[NH:3]C(OC#N)=[S:4]
broken S4–H5; formed C1–H5, C2–N3
activation energy 15.3 kcal/mol, reaction energy -37.7 kcal/mol